Computed reactions, easiest found (electronic energies, gas phase; reactants and products apart; closed-shell steps only; from a machine-learned potential)

reaction, barrier, reaction energy (kJ/mol)
CC(=O)C(=C=S)SN>>CC(=O)C1=C([S-])[NH2+]S1,79 ± 2,67 ± 2
CC(=O)C(=C=S)SN>>CC1(O)NSC1=C=S,269 ± 2,93 ± 2
CC(=O)C(=C=S)SN>>NS/C(C=S)=C1/CO1,274 ± 2,156 ± 2
CC(=O)C(=C=S)SN>>C=C(O)C(=C=S)SN,293 ± 2,66 ± 2
CC(=O)C(=C=S)SN>>CC(=O)C1C([S-])=S1#[NH+],297 ± 2,211 ± 2
CC#CO[C@@H](C)[C@H](N)S>>CC#CO[C@@H](C)[C@H]([NH3+])[S-],133 ± 3,81 ± 3
CC#CO[C@@H](C)[C@H](N)S>>C=CC(N)S.CC=C=O,155 ± 3,-30 ± 3
CC#CO[C@@H](C)[C@H](N)S>>C/C=C(\N)S.CC=C=O,158 ± 3,-59 ± 3
CC#CO[C@@H](C)[C@H](N)S>>C[C@@H]1[C]O[C@@H](C)[C@H](N)S1,174 ± 9,36 ± 3
CC#CO[C@@H](C)[C@H](N)S>>C[C@@H]1O[C][C@H](C)S[C@H]1N,177 ± 3,29 ± 3
CC#CO[C@@H](C)[C@H](N)S>>C/C=C1\O[C@@H](C)[C@H](N)S1,186 ± 3,-178 ± 3
C=CCOCC(=N)CC>>C=CC.CCC(=N)C=O,189 ± 3,12 ± 3
C=CCOCC(=N)CC>>C/C=C1\COCCCN1,225 ± 3,-29 ± 3
C=CCOCC(=N)CC>>CCC1COC=CCN1,247 ± 3,-29 ± 3
C=CCOCC(=N)CC>>CCC1(N)CC=COC1,250 ± 3,-86 ± 3
C=CCOCC(=N)CC>>C=CCOC/C(N)=C/C,298 ± 3,7 ± 3
CO/N=C(/C)F.OC1CNBO1>>CON[C@@](C)(F)N1BO[C@@H](O)C1,251 ± 4,-45 ± 4
CCC[C@@H]1CC[C@@]1(Br)CO>>Br.CCCC1CC=C1CO,231 ± 3,114 ± 3
CCC[C@@H]1CC[C@@]1(Br)CO>>C=O.CCC[C@@H]1CC[C@@H]1Br,399 ± 3,94 ± 3
COC1=NC(=O)CC1>>CN1C(=O)CCC1=O,232 ± 2,-104 ± 2
COC1=NC(=O)CC1>>COC1=NC(O)=CC1,321 ± 2,72 ± 2
COC1=NC(=O)CC1>>COC1=CCC(=O)N1,378 ± 2,33 ± 2
COC1=NC(=O)CC1>>C=CC(N=C=O)OC,383 ± 2,107 ± 2
COC1=NC(=O)CC1>>C/C=C(\N=C=O)OC,407 ± 3,77 ± 2
COC1=NC(=O)CC1>>COC1=CCC(O)=N1,434 ± 2,77 ± 2
NN(O)CCOCBr>>N=NCCOCBr.O,162 ± 2,-73 ± 2
NN(O)CCOCBr>>N/N=C/COCBr.O,179 ± 2,-100 ± 2
NN(O)CCOCBr>>N.O=NCCOCBr,191 ± 2,19 ± 2
O=C=NC1(Cl)CC1=O>>C=C1OC(=O)N=C1Cl,64 ± 2,-149 ± 3
O=C=NC1(Cl)CC1=O>>C=C(N=C=O)C(=O)Cl,127 ± 2,-167 ± 2
O=C=NC1(Cl)CC1=O>>C=C(Cl)N=C=O.[C-]#[O+],130 ± 9,-112 ± 2
O=C=NC1(Cl)CC1=O>>O=C(Cl)/N=C1/CC1=O,197 ± 2,80 ± 2